Easiest reactions found, calculated (gas phase, no zero-point energy; relative to separate molecules; products apart, ions in contact; closed-shell steps only; machine-learned potential)

reactant: C1=NC2ON2C1.C=NC1=C(O)C1
product: O[C@@]12CC1=NCN1[C@H]3ON3C[C@@H]12
barrier: 73 ± 4 kJ/mol
reaction energy: -148 ± 4 kJ/mol

* * *

reactant: CCC(Cl)SN
product: CC/C=[S+]\N.[Cl-]
barrier: 152 ± 2 kJ/mol
reaction energy: +147 ± 2 kJ/mol

reactant: CCC(Cl)SN
product: C/C=C\SN.Cl
barrier: 168 ± 2 kJ/mol
reaction energy: +77 ± 2 kJ/mol

reactant: CCC(Cl)SN
product: C/C=C/SN.Cl
barrier: 175 ± 2 kJ/mol
reaction energy: +78 ± 2 kJ/mol

reactant: CCC(Cl)SN
product: CCC(N)SCl
barrier: 200 ± 2 kJ/mol
reaction energy: -12 ± 2 kJ/mol

reactant: CCC(Cl)SN
product: CC(CCl)SN
barrier: 311 ± 2 kJ/mol
reaction energy: -3 ± 2 kJ/mol

* * *

reactant: CO/C(CS)=C(/[SiH3])CS
product: CO[C@@]1([C@H]([SiH3])CS)CS1
barrier: 167 ± 3 kJ/mol
reaction energy: -7 ± 3 kJ/mol

reactant: CO/C(CS)=C(/[SiH3])CS
product: COC1=C(CS)[SiH2]SC1.[H][H]
barrier: 195 ± 3 kJ/mol
reaction energy: -36 ± 3 kJ/mol

reactant: CO/C(CS)=C(/[SiH3])CS
product: C=C(OC)C(=[SiH2])CS.S
barrier: 243 ± 9 kJ/mol
reaction energy: +136 ± 3 kJ/mol

reactant: CO/C(CS)=C(/[SiH3])CS
product: C=C([SiH3])/C(=C\S)OC.S
barrier: 251 ± 3 kJ/mol
reaction energy: +76 ± 3 kJ/mol

reactant: CO/C(CS)=C(/[SiH3])CS
product: CO[C@@H](CS)[C@@]1([SiH3])CS1
barrier: 261 ± 3 kJ/mol
reaction energy: -4 ± 3 kJ/mol

reactant: CO/C(CS)=C(/[SiH3])CS
product: CO.[SiH3]C(=C=CS)CS
barrier: 302 ± 3 kJ/mol
reaction energy: +118 ± 3 kJ/mol

* * *

reactant: CBC.N#CC[SiH3]
product: CB(C)N=CC[SiH3]
barrier: 41 ± 2 kJ/mol
reaction energy: -146 ± 2 kJ/mol

reactant: CBC.N#CC[SiH3]
product: CB(C)/N=C\C[SiH3]
barrier: 41 ± 2 kJ/mol
reaction energy: -146 ± 2 kJ/mol

reactant: CBC.N#CC[SiH3]
product: CB/N=C(/C)C[SiH3]
barrier: 107 ± 2 kJ/mol
reaction energy: -128 ± 2 kJ/mol

reactant: CBC.N#CC[SiH3]
product: CB(C)C([SiH3])C#N.[H][H]
barrier: 128 ± 2 kJ/mol
reaction energy: -13 ± 2 kJ/mol

reactant: CBC.N#CC[SiH3]
product: C.CBC([SiH3])C#N
barrier: 145 ± 2 kJ/mol
reaction energy: -29 ± 2 kJ/mol

* * *

reactant: C=CC(=C)OC.CCC#N
product: CCC1=NCC(OC)=CC1
barrier: 153 ± 3 kJ/mol
reaction energy: -87 ± 3 kJ/mol

reactant: C=CC(=C)OC.CCC#N
product: C/C=C(/CCCC#N)OC
barrier: 259 ± 9 kJ/mol
reaction energy: -81 ± 3 kJ/mol

reactant: C=CC(=C)OC.CCC#N
product: C=CC(C)(CCC#N)OC
barrier: 364 ± 9 kJ/mol
reaction energy: -67 ± 3 kJ/mol

reactant: C=CC(=C)OC.CCC#N
product: [CH2-]/C=C(/CCCC#N)[OH+]C
barrier: 400 ± 3 kJ/mol
reaction energy: +236 ± 3 kJ/mol

* * *

reactant: C=P.N#CCc1ccco1
product: N#CC[C@@]12C=C[C@@H](CP1)O2
barrier: 36 ± 3 kJ/mol
reaction energy: -89 ± 3 kJ/mol

reactant: C=P.N#CCc1ccco1
product: CPN=C=Cc1ccco1
barrier: 100 ± 3 kJ/mol
reaction energy: -53 ± 3 kJ/mol

reactant: C=P.N#CCc1ccco1
product: PCN=C=Cc1ccco1
barrier: 142 ± 3 kJ/mol
reaction energy: +17 ± 3 kJ/mol

reactant: C=P.N#CCc1ccco1
product: C=PC1CC=C(CC#N)O1
barrier: 146 ± 3 kJ/mol
reaction energy: -36 ± 3 kJ/mol

* * *

reactant: NCC1=C2[S+]3C[B-]123
product: NCC#CB1CS1
barrier: 43 ± 2 kJ/mol
reaction energy: -190 ± 2 kJ/mol

reactant: NCC1=C2[S+]3C[B-]123
product: C=[B-]=C(C#[S+])CN
barrier: 82 ± 2 kJ/mol
reaction energy: -85 ± 2 kJ/mol

* * *

reactant: COCC#N.Nc1ccccc1
product: COCC1=N[C@]2(N)C=C[C@H]1C=C2
barrier: 169 ± 4 kJ/mol
reaction energy: +93 ± 4 kJ/mol

reactant: COCC#N.Nc1ccccc1
product: COCC(=N)C1C=CC=CC1=N
barrier: 181 ± 4 kJ/mol
reaction energy: +71 ± 4 kJ/mol

reactant: COCC#N.Nc1ccccc1
product: COCC1=N[C@H]2C=C[C@]1(N)C=C2
barrier: 218 ± 4 kJ/mol
reaction energy: +107 ± 4 kJ/mol

reactant: COCC#N.Nc1ccccc1
product: COC(C#N)C1(N)C=CCC=C1
barrier: 253 ± 4 kJ/mol
reaction energy: +52 ± 4 kJ/mol

reactant: COCC#N.Nc1ccccc1
product: COC=C=NC1C=C(N)C=CC1
barrier: 263 ± 4 kJ/mol
reaction energy: +177 ± 4 kJ/mol

reactant: COCC#N.Nc1ccccc1
product: CO[C@@H](C#N)[C@@H]1C=CCC=C1N
barrier: 306 ± 4 kJ/mol
reaction energy: +39 ± 4 kJ/mol

reactant: COCC#N.Nc1ccccc1
product: COCC(=N)C1C=C=C(N)C=C1
barrier: 391 ± 4 kJ/mol
reaction energy: +262 ± 4 kJ/mol

* * *

reactant: CCCC1(F)[BH-](C)[NH+]1C
product: CCCC1=[N+](C)[BH-]1C.F
barrier: 210 ± 3 kJ/mol
reaction energy: +81 ± 3 kJ/mol

* * *

reactant: COS/C(O)=C(\C)S
product: C=O.CC(S)C(O)=S
barrier: 147 ± 2 kJ/mol
reaction energy: -36 ± 2 kJ/mol

reactant: COS/C(O)=C(\C)S
product: COSC(=O)C(C)S
barrier: 166 ± 2 kJ/mol
reaction energy: -55 ± 2 kJ/mol

reactant: COS/C(O)=C(\C)S
product: COC(C)(S)C(O)=S
barrier: 192 ± 9 kJ/mol
reaction energy: -72 ± 2 kJ/mol

reactant: COS/C(O)=C(\C)S
product: CO[SH+]/C([O-])=C(\C)S
barrier: 197 ± 2 kJ/mol
reaction energy: +147 ± 2 kJ/mol

reactant: COS/C(O)=C(\C)S
product: C.COSC(O)=C=S
barrier: 443 ± 2 kJ/mol
reaction energy: +125 ± 2 kJ/mol

* * *

reactant: [SiH3][C@@H]1CCNS[C@@H]1CCS
product: SCC[C@@H](S)[C@H]1CCN[SiH2]1
barrier: 283 ± 9 kJ/mol
reaction energy: -124 ± 3 kJ/mol

reactant: [SiH3][C@@H]1CCNS[C@@H]1CCS
product: C=C[C@H]1SNCC[C@H]1[SiH3].S
barrier: 287 ± 3 kJ/mol
reaction energy: +72 ± 3 kJ/mol

reactant: [SiH3][C@@H]1CCNS[C@@H]1CCS
product: [SiH3]/C(=C/CCS)CCNS
barrier: 307 ± 3 kJ/mol
reaction energy: +65 ± 3 kJ/mol

reactant: [SiH3][C@@H]1CCNS[C@@H]1CCS
product: [SiH3]C1CCN[SH+][C-]1CCS
barrier: 327 ± 3 kJ/mol
reaction energy: +209 ± 3 kJ/mol

reactant: [SiH3][C@@H]1CCNS[C@@H]1CCS
product: C=CC([SiH3])CCN[S-].C=[SH+]
barrier: 346 ± 9 kJ/mol
reaction energy: +307 ± 9 kJ/mol

reactant: [SiH3][C@@H]1CCNS[C@@H]1CCS
product: CC[C@H]1SNCC[C@H]1[SiH2]S
barrier: 372 ± 9 kJ/mol
reaction energy: -125 ± 3 kJ/mol

* * *

reactant: CC(=C=O)C(N)(N)P
product: C/C(C(N)=O)=C(\N)P
barrier: 95 ± 2 kJ/mol
reaction energy: -111 ± 2 kJ/mol

reactant: CC(=C=O)C(N)(N)P
product: CC(C(=O)P)=C(N)N
barrier: 126 ± 3 kJ/mol
reaction energy: -103 ± 2 kJ/mol

reactant: CC(=C=O)C(N)(N)P
product: CC(=C=O)C(=N)N.P
barrier: 188 ± 2 kJ/mol
reaction energy: +15 ± 2 kJ/mol

reactant: CC(=C=O)C(N)(N)P
product: C[C@@H]1C(=O)N[C@@]1(N)P
barrier: 270 ± 2 kJ/mol
reaction energy: -74 ± 2 kJ/mol